Calculated reactions, lowest barriers found (gas phase, electronic energies; relative to separate molecules; products apart, ions in contact; closed-shell steps only)

product, barrier, reaction energy (kcal/mol)

**C/C(=C\Cl)CF.CC([SiH3])ON**
C[C@@H]([SiH3])ON[C@@](C)(CF)CCl	48.3 ± 0.8	-23.8 ± 0.8  (addition)

**CCC#CON.OCCC1[BH2-][NH2+]1**
CC/C=C(\ON)OCCC1[BH2-][NH2+]1	41.9 ± 0.8	-44.4 ± 0.8  (addition)
CC/C=C(\ON)[NH+]1[BH2-]C1CCO	50.3 ± 0.8	-43.8 ± 0.8  (addition)
CC[C@@H]([C]ON)[C@H](O)C[C@H]1[BH2-][NH2+]1	53.9 ± 2.2	-9.1 ± 0.8  (addition)

**C=C(/C=C\N)C(C)(CS)CCl**
C/C(=C\C=N)C(C)(CS)CCl	29.5 ± 0.8	0.8 ± 0.8  ([1,5] hydrogen shift)
C=C(/C=C\N)C(C)CCl.C=S	82.7 ± 0.8	28.5 ± 0.8

**C1N=NCOO1.C=NOC1CC1**
C1=NN(CNOC2CC2)COO1	37.4 ± 0.8	-19.8 ± 0.8  (addition)

**CCS[C@@H](O[C@@H](C)N)SC**
CC=N.CCSC(O)SC	46.5 ± 0.7	14.9 ± 0.7
CCS[S+](C)[CH-]OC(C)N	69.2 ± 2.1	37.3 ± 0.7  ([1,2] shift of a group)
CCOC(C)N.CSC=S	74.9 ± 0.7	12.0 ± 0.7
C.CCSC(OC=N)SC	93.1 ± 2.1	12.2 ± 0.7  (loss of methane)

**C=NN(N)O.Cc1nc[nH]c1N**
CC1(CNN(N)O)N=CNC1=N	29.2 ± 0.8	-17.5 ± 0.9  (addition)
C/N=[N+](/N)O.Cc1nc[nH]c1[NH-]	32.8 ± 0.9	26.2 ± 0.9  (hydrogen transfer between molecules)